Calculated reactions, lowest barriers found (electronic energies, gas phase; reactants and products apart; closed-shell steps only)

reaction, barrier, reaction energy (kJ/mol)
C[C@H]1ONC[C@@H]1C(C)(C)Cl>>C=C(C)[C@H]1CNO[C@@H]1C.Cl,215 ± 3,95 ± 3
C[C@H]1ONC[C@@H]1C(C)(C)Cl>>CC(C)=C1CNOC1C.Cl,219 ± 3,87 ± 3
C[C@H]1ONC[C@@H]1C(C)(C)Cl>>C[C@H]1ONC[C@H](Cl)C1(C)C,290 ± 3,1 ± 3
C[C@H]1ONC[C@@H]1C(C)(C)Cl>>C=CC(CNO)C(C)(C)Cl,300 ± 3,64 ± 3
C[C@H]1ONC[C@@H]1C(C)(C)Cl>>C/C=C(/CNO)C(C)(C)Cl,372 ± 3,69 ± 3
CC1=C(O)CC1.CSN1C=C1>>C=C1CC[C@]1(O)[C@H]1CN1SC,78 ± 3,-264 ± 3
COC(CN(C)C)ON>>CO/C=C/N(C)C.NO,264 ± 3,78 ± 3
COC(CN(C)C)ON>>C=O.CN(C)CC=O.N,291 ± 9,-68 ± 3
COC(CN(C)C)ON>>CCN(C)CC(O)ON,438 ± 9,-56 ± 3
CC1(Br)SC1=O.N=NC(=S)C=O>>CC(Br)(C=O)SC(=S)C=O.N#N,141 ± 4,-342 ± 4
CC1(Br)SC1=O.N=NC(=S)C=O>>C[C@]1(Br)S[C@]1(O)SC(=C=O)N=N,193 ± 9,-92 ± 4
C#C/N=C(/C)S.C[C@]12O[C@H]1[C@H]2P>>C[C@H](S)N=C=CP[C@@H]1[C@@H]2O[C@@]21C,195 ± 4,-128 ± 4
C#C/N=C(/C)S.C[C@]12O[C@H]1[C@H]2P>>C/C(S)=N/[C]C[C@@]12O[C@]1(C)[C@@H]2P,268 ± 4,-43 ± 4
CC[C@H](O)[C@](N)(O)C=O>>CCC(O)C(=O)C=O.N,156 ± 3,58 ± 3
CC[C@H](O)[C@](N)(O)C=O>>CC[C@@H]1O[C@@H](O)[C@@]1(N)O,209 ± 3,43 ± 3
CC[C@H](O)[C@](N)(O)C=O>>CCC(O)C(=N)C=O.O,257 ± 3,60 ± 3
CC[C@H](O)[C@](N)(O)C=O>>CC[C@H](O)[C@@]1(O)N[C@@H]1O,281 ± 3,84 ± 3
C[C@]12C[C@H]1C(=S)N2>>CC1=[NH+]C([S-])=CC1,80 ± 2,-55 ± 2
C[C@]12C[C@H]1C(=S)N2>>CC(=N)CC=C=S,132 ± 2,-28 ± 2
C[C@]12C[C@H]1C(=S)N2>>C=C1CC=C(S)N1,211 ± 2,-75 ± 2
C[C@]12C[C@H]1C(=S)N2>>C[C@]12C[C@H]1C(S)=N2,213 ± 2,65 ± 2
C[C@]12C[C@H]1C(=S)N2>>CC1=CC1.N=C=S,233 ± 2,117 ± 2
CC(C)C(O)(O)/C=C(\N)O>>CC(C)C(=O)/C=C(\N)O.O,153 ± 3,-25 ± 3
CC(C)C(O)(O)/C=C(\N)O>>CC(C)C(O)(O)/C=C(\[NH3+])[O-],158 ± 3,75 ± 3
CC(C)C(O)(O)/C=C(\N)O>>CC(C)C(O)(O)C=C=N.O,268 ± 3,105 ± 3